Loss of methane: 18 computed examples (gas phase, no zero-point energy; products apart; closed-shell steps only)

barrier, reaction energy in kcal/mol
CC(=O)/C(=C/O)P(C)C → C.C/P=C(\C=O)C(C)=O: 55 ± 1, 25 ± 1
CC(=O)/C(=C/O)P(C)C → C.C/P=C(/C=O)C(C)=O: 56 ± 1, 24 ± 1
CC/C(=C\N)CP → C.C=C(C=N)CP: 70 ± 1, 15 ± 1
C/C=N\C(C)/C(O)=C(\O)Br → C.C=C/N=C/C(O)=C(\O)Br: 70 ± 1, 16 ± 1
C/N=C(\OC)C(=O)CO → C.C=NC(=O)C(=O)CO: 70 ± 1, 5 ± 1
C[C@H]1CC=C(Br)[C@]1(C)F → C.CC1C=CC(Br)=C1F: 82 ± 1, 25 ± 1
CC(=O)NNC(=O)NP(C)C → C.C/P=N\C(=O)NNC(C)=O: 84 ± 1, 32 ± 1
CC#CCCN(S)NC(C)O → C.CC#CCCN(S)NC=O: 86 ± 1, 3 ± 1
CC[C@H](O)[C@@](C)(O)CO → C.CCC(O)C(=O)CO: 90 ± 1, 9 ± 1
CN[C@H](C)[C@H](F)OC → C.C=N[C@H](C)[C@@H](O)F: 90 ± 1, 4 ± 1
CC[C@H]1CC[C@]1(C)S → C.CCC1CCC1=S: 90 ± 2, 17 ± 1
CC1CCSCP1 → C.C1=PCSCC1: 91 ± 2, 20 ± 1
CC(=O)NC(=O)NCCO → C.O=C=NC(=O)NCCO: 91 ± 1, 19 ± 1
CC(=O)NC(=O)NC(C)(C)C → C.CC(C)(C)NC(=O)N=C=O: 92 ± 1, 20 ± 1
COC(F)C#CBr → C.O=C(F)C#CBr: 92 ± 2, -10 ± 1
CC(C)(C)NC(=O)Nc1cccs1 → C.CC(C)=NC(=O)Nc1cccs1: 93 ± 1, 17 ± 1
CC1(C)CC(F)(CCl)CCO1 → C.CC1=CC(F)(CCl)CCO1: 110 ± 1, 15 ± 1
C=C(C)NC(O)C(C)(C)C → C.C#CNC(O)C(C)(C)C: 124 ± 1, 41 ± 1